Computed reactions, easiest found (electronic energies, gas phase; products apart; machine-learned potential)

reaction, barrier, reaction energy (kJ/mol)
CCC1(SC(C)(C)F)CSN1>>CC(C)(F)S.CCC1=NSC1  168 ± 3  37 ± 3
CCC1(SC(C)(C)F)CSN1>>C=S.CCC(=N)SC(C)(C)F  211 ± 9  27 ± 3
CCC1(SC(C)(C)F)CSN1>>CCC(=S)CSNC(C)(C)F  244 ± 3  -72 ± 3
CCC1(SC(C)(C)F)CSN1>>C=C(C)SC1(CC)CSN1.F  257 ± 3  59 ± 3
BrCC1C=N1>>[C-]#[N+]CCBr  178 ± 2  -84 ± 2
BrCC1C=N1>>N#CCCBr  180 ± 8  -179 ± 1
BrCC1C=N1>>Br.[C-]#[N+]C=C  184 ± 2  -2 ± 2
BrCC1C=N1>>C=C/N=C/Br  204 ± 2  -80 ± 2
BrCC1C=N1>>C=C/C=N/Br  233 ± 9  -37 ± 2